Calculated start, saddle point and product (electronic energies, gas phase; ±0.6 kcal/mol)

Fc1coc2c1SCO2 → C=[S+]c1c(F)coc1[O-] (ring opening)

Start (Å)
F 2.34 1.53 1.03
C 1.61 0.58 0.45
C 2.08 -0.59 -0.05
O 1.02 -1.32 -0.57
C -0.05 -0.57 -0.35
C 0.20 0.60 0.28
S -1.23 1.61 0.25
C -2.15 0.06 -0.16
O -1.27 -0.84 -0.85
H 3.04 -1.05 -0.07
H -2.99 0.28 -0.80
H -2.46 -0.41 0.77

Saddle point (Å), 24.8 kcal/mol above the start
F 2.20 1.48 1.15
C 1.56 0.52 0.49
C 2.11 -0.55 -0.10
O 1.12 -1.32 -0.69
C -0.07 -0.73 -0.43
C 0.14 0.43 0.34
S -1.12 1.56 0.06
C -2.28 0.36 -0.02
O -1.16 -1.13 -0.92
H 3.11 -0.94 -0.14
H -3.17 0.56 -0.59
H -2.31 -0.37 0.77

Product (Å), 4.0 kcal/mol from the start
F 2.07 1.69 0.73
C 1.55 0.54 0.32
C 2.21 -0.59 0.02
O 1.32 -1.58 -0.37
C 0.04 -1.07 -0.33
C 0.15 0.31 0.11
S -1.08 1.40 0.33
C -2.51 0.71 -0.03
O -0.92 -1.72 -0.64
H 3.25 -0.85 0.05
H -3.36 1.37 0.09
H -2.59 -0.31 -0.35

Bond lengths, start to saddle to product (Å; atoms in order): C8–O9 1.44, 2.07, 2.97